Easiest reactions found, calculated (electronic energies, gas phase; reactants and products apart; from a machine-learned potential)

Start: CCSO/C(C)=C\O

| product | reaction energy (kcal/mol) | barrier (kcal/mol) | kind |
|---|---|---|---|
| CC(=O)C=O.CCS | -8.7 ± 0.6 | 29.9 ± 2.1 |  |

* * *

Start: CC([SiH3])NN.Oc1ncc[nH]1

| product | reaction energy (kcal/mol) | barrier (kcal/mol) | kind |
|---|---|---|---|
| C[C@@H](NN)[SiH2][C@@H]1C=N[C@@H](O)N1 | 0.4 ± 0.8 | 39.5 ± 0.8 | addition |
| C[C@@H](NN)[SiH2][C@]1(O)N=CCN1 | 1.9 ± 0.8 | 41.4 ± 0.8 | addition |
| C[C@@H]([SiH3])NN[C@@]1(O)N=CCN1 | -2.0 ± 0.8 | 50.6 ± 0.8 | addition |
| C[C@@H]([SiH3])NN[C@H]1CNC(O)=N1 | -7.9 ± 0.8 | 56.9 ± 0.8 | addition |
| C[C@@H](NN)[SiH2][C@@H]1CNC(O)=N1 | -11.7 ± 0.8 | 83.5 ± 0.8 | addition |

* * *

Start: BrC/N=C\C1=CCC=C1

| product | reaction energy (kcal/mol) | barrier (kcal/mol) | kind |
|---|---|---|---|
| Br/C=N/C=C1/C=CCC1 | -4.7 ± 0.6 | 33.1 ± 0.6 | [1,5] hydrogen shift |

* * *

Start: C=C=C1CNC1N

| product | reaction energy (kcal/mol) | barrier (kcal/mol) | kind |
|---|---|---|---|
| CC#CCNC=N | -19.2 ± 0.5 | 44.3 ± 0.5 |  |
| C=C=C(C=N)CN | -15.6 ± 0.5 | 45.9 ± 2.1 |  |
| NC1C#CCCN1 | 12.5 ± 0.5 | 51.8 ± 2.1 | [1,3] shift of a group |
| C#C[C-]1CNC1[NH3+] | 55.0 ± 0.5 | 57.6 ± 0.6 | [1,5] hydrogen shift |
| C=C=C1C=NC1.N | 14.5 ± 0.5 | 61.1 ± 0.5 | loss of ammonia |
| C=C[C@@]12CN1[C@H]2N | 0.7 ± 0.5 | 74.3 ± 0.5 |  |

* * *

Start: N/C(O)=C\N=O.S=C1CC2=C1C2

| product | reaction energy (kcal/mol) | barrier (kcal/mol) | kind |
|---|---|---|---|
| NC(=O)[C@@H](N=O)[C@]12C[C@H]1CC2=S | -102.5 ± 1.0 | -4.5 ± 0.8 | addition |
| N=C(O)[C@@H](N=O)[C@]12CC(=S)[C@H]1C2 | -89.2 ± 1.0 | -1.6 ± 1.1 | addition |
| N[C@@]1(O)C=NO[C@]2(CC3=C2C3)S1 | -25.0 ± 0.9 | 2.1 ± 0.9 | [4+2] cycloaddition |
| N[C@@](O)(C=[N+]=O)[C@]12CC([S-])=C1C2 | -28.2 ± 2.2 | 9.9 ± 2.2 | addition |
| N[C@@](O)(/C=N\O)[C@@H]1C(=S)C2=C1C2 | -25.0 ± 0.9 | 35.1 ± 0.9 | addition |

* * *

Start: COC1(OC)C[SiH2]CB1C

| product | reaction energy (kcal/mol) | barrier (kcal/mol) | kind |
|---|---|---|---|
| CO[SiH]1C[BH-](C)/C(=[O+]/C)C1 | -8.2 ± 0.7 | 49.0 ± 0.8 |  |
| C/[O+]=C1\C[SiH2]C[BH-]1C.C=O | 43.4 ± 0.7 | 50.0 ± 0.7 | loss of formaldehyde |
| C[O+](C)[B-]1(C)C[SiH2]CC1=O | -7.0 ± 0.7 | 76.4 ± 0.7 |  |